Loss of isocyanic acid, calculated (gas phase, no zero-point energy; products apart, ions in contact; closed-shell steps only; from a machine-learned potential)

(barrier, reaction energy; kJ/mol)
- CSC(CC(N)=O)OC(C)=O → CSC(C)OC(C)=O.N=C=O: 364 ± 3, 64 ± 3
- O=C1N[C@]12O[C@@H]2Cl → N=C=O.O=C=CCl: 141 ± 9, -168 ± 2
- CC(=O)OC(CCl)C(N)=O → CC(=O)OCCCl.N=C=O: 374 ± 3, 72 ± 3
- CC(=O)CC(CC(N)=O)OC(C)=O → CC(=O)CC(C)OC(C)=O.N=C=O: 370 ± 4, 72 ± 4
- CC(=O)OC(Cl)CC(N)=O → CC(=O)OC(C)Cl.N=C=O: 369 ± 3, 61 ± 3
- CC(=[OH+])C(N)=O → CC=[OH+].N=C=O: 256 ± 2, 71 ± 2
- C=C(COC)C(N)=O → C=CCOC.N=C=O: 344 ± 2, 86 ± 2
- CC(=O)OC(CC(N)=O)CC(=O)O → CC(=O)OC(C)CC(=O)O.N=C=O: 373 ± 4, 66 ± 4
- CC(=O)OC(CC(N)=O)C(F)F → CC(=O)OC(C)C(F)F.N=C=O: 366 ± 4, 65 ± 4
- CC(=O)OC([SiH3])CC(N)=O → CC(=O)OC(C)[SiH3].N=C=O: 359 ± 3, 67 ± 3